Computed reactions and their energies (gas phase, electronic energies; reactants and products apart; ±0.4 kcal/mol)

reaction, reaction energy (kcal/mol)
Br.C=C(C)COC >> COCC(C)(C)Br  -23.9
Br.C=C(C)COC >> COCC(C)CBr  -20.7
Br.C=C(C)COC >> C=C(C)CBr.CO  -5.1
Br.C=C(C)COC >> C=C(C)CO.CBr  -6.1
Br.C=C(C)COC >> C.C=C(Br)COC  2.6
Br.C=C(C)Br >> CC(C)(Br)Br  -20.1
Br.C=C(C)Br >> CC(Br)CBr  -21.6
Br.C=C(C)Br >> C/C(Br)=C/Br.[H][H]  18.2
Br.C=C(C)F >> CC(C)(F)Br  -22.2
Br.C=C(C)F >> CC(F)CBr  -18.8
Br.C=C(C)F >> C=C(C)Br.F  -4.5